Lowest calculated barriers found (gas phase, electronic energies; reactants and products apart; closed-shell steps only)

# CC1(N)NP1.O=C1ONC1=S
1. CC1(N)NP1.O=C(O)C1=NS1; energy change -0.74 ± 0.03 eV, Ea = 0.37 ± 0.03 eV
2. CC1(N)NC(=O)C(=S)NOP1; energy change -2.22 ± 0.03 eV, Ea = 0.38 ± 0.03 eV
3. C[C@]1(N)NP1O[C@@H]1ONC1=S; energy change -0.81 ± 0.03 eV, Ea = 1.57 ± 0.03 eV

# CC1C(=O)C=C1C(N)=O
1. C/C=C(/C=C=O)C(N)=O; energy change -0.01 ± 0.03 eV, Ea = 1.20 ± 0.03 eV
2. CC1C(=O)C=C1C(=N)O; energy change 0.48 ± 0.03 eV, Ea = 2.02 ± 0.03 eV
3. C=CC(=O)C=C=C(N)O; energy change 1.50 ± 0.03 eV, Ea = 2.94 ± 0.03 eV

# CCOCSCOCO
1. C=O.CCOCSCO; energy change 0.70 ± 0.03 eV, Ea = 2.26 ± 0.03 eV
2. C=C.OCOCSCO; energy change 0.91 ± 0.03 eV, Ea = 3.25 ± 0.03 eV
3. C=S.CCOCOCO; energy change 1.01 ± 0.03 eV, Ea = 3.27 ± 0.03 eV

# NC(CC=O)C(F)F
1. C=CO.N=CC(F)F; energy change 1.45 ± 0.02 eV, Ea = 2.19 ± 0.02 eV
2. NC(/C=C\O)C(F)F; energy change 0.22 ± 0.02 eV, Ea = 2.28 ± 0.02 eV
3. C=CO.NC=C(F)F; energy change 1.77 ± 0.02 eV, Ea = 3.04 ± 0.02 eV
4. NC(/C=C/O)C(F)F; energy change 0.40 ± 0.02 eV, Ea = 3.08 ± 0.03 eV
5. F.N/C(=C\F)CC=O; energy change 0.77 ± 0.02 eV, Ea = 3.24 ± 0.02 eV
6. F.N=CC(F)CC=O; energy change 0.78 ± 0.02 eV, Ea = 3.90 ± 0.02 eV
7. C=C(N)C(F)F.[CH]O; energy change 3.75 ± 0.02 eV, Ea = 4.00 ± 0.02 eV
8. CC=O.N=CC(F)F; energy change 1.05 ± 0.02 eV, Ea = 4.61 ± 0.02 eV

# CC(=O)CCC(N)F
1. CC(=O)CCC=N.F; energy change 0.68 ± 0.02 eV, Ea = 1.96 ± 0.03 eV
2. CC(=O)C/C=C/N.F; energy change 0.85 ± 0.02 eV, Ea = 1.96 ± 0.02 eV
3. C=C(O)CCC(N)F; energy change 0.61 ± 0.02 eV, Ea = 3.17 ± 0.02 eV
4. C.O=C1CCC(F)N1; energy change -0.27 ± 0.02 eV, Ea = 3.43 ± 0.02 eV
5. CC(=O)C[CH-]C([NH3+])F; energy change 3.37 ± 0.02 eV, Ea = 3.43 ± 0.02 eV
6. CC(=O)C/C=C\F.N; energy change 1.14 ± 0.02 eV, Ea = 3.53 ± 0.02 eV
7. CCC(F)NC(C)=O; energy change -0.38 ± 0.02 eV, Ea = 3.59 ± 0.02 eV
8. C=CC(N)F.CC=O; energy change 1.42 ± 0.02 eV, Ea = 3.92 ± 0.03 eV
9. CCC(C)=O.N=CF; energy change 0.92 ± 0.02 eV, Ea = 4.74 ± 0.03 eV

# C=C(C)[C@H]1C[C@@H]1[Si](C)(C)C
1. C=C(C)C(=C)C[Si](C)(C)C; energy change -0.38 ± 0.03 eV, Ea = 3.05 ± 0.09 eV
2. C=C(C=C(C)C)[Si](C)(C)C; energy change -0.30 ± 0.03 eV, Ea = 3.34 ± 0.03 eV
3. C=C(C)/C(C)=C\[Si](C)(C)C; energy change -0.29 ± 0.03 eV, Ea = 3.39 ± 0.09 eV
4. CC(C)=C/C=C/[Si](C)(C)C; energy change -0.47 ± 0.03 eV, Ea = 3.69 ± 0.09 eV
5. C[C@@H]1C[C@]12C[C@@H]2[Si](C)(C)C; energy change 0.61 ± 0.03 eV, Ea = 3.75 ± 0.09 eV

# CCC(N)F
1. CCC=N.F; energy change 0.73 ± 0.02 eV, Ea = 1.92 ± 0.02 eV
2. C/C=C/N.F; energy change 0.83 ± 0.02 eV, Ea = 2.08 ± 0.02 eV
3. C/C=C/F.N; energy change 1.10 ± 0.02 eV, Ea = 3.54 ± 0.02 eV
4. CCC(=N)F.[H][H]; energy change 1.22 ± 0.02 eV, Ea = 4.54 ± 0.02 eV
5. CC.N=CF; energy change 0.91 ± 0.02 eV, Ea = 4.67 ± 0.02 eV

# C[C@H]1O[C@H]2C[C@]1(C)O2
1. C=COC(C)C(C)=O; energy change -0.45 ± 0.01 eV, Ea = 1.73 ± 0.02 eV
2. C=C(C)C(C)OC=O; energy change -1.00 ± 0.02 eV, Ea = 2.07 ± 0.02 eV
3. C=C[C@]1(C)C[C@H](O)O1; energy change -0.09 ± 0.02 eV, Ea = 2.89 ± 0.01 eV